Computed reactions, easiest found (gas phase, no zero-point energy; products apart; from a machine-learned potential)

product, barrier, reaction energy (kJ/mol)

Reactions of C=CC(C)(N)OCC
C/C=C(/C)N.CC=O	181 ± 2	16 ± 2  (loss of acetaldehyde)
C=CC(C)=N.CCO	231 ± 2	52 ± 2  (loss of ethanol)
C=C=C(C)N.CCO	274 ± 2	130 ± 2  (loss of ethanol)
CCO[C@@]1(C)N[C@@H]1C	341 ± 2	45 ± 2
C=O.CC/C=C(/C)N	360 ± 2	52 ± 2  (loss of formaldehyde)
C=C.CCOC(C)=N	373 ± 2	41 ± 2  (loss of ethylene)
C.C=CC(=N)OCC	387 ± 9	20 ± 2  (loss of methane)
C[C@@H]1CC[C@@](C)(N)O1	405 ± 2	-97 ± 2